Calculated barriers (gas phase, electronic energies; relative to separate molecules)

reactant: C[S:2][C:1](=O)Cc1ccc(C(F)(F)F)cc1.N[NH2:3]
product: C[SH:2].N[NH:3][C:1](=O)Cc1ccc(C(F)(F)F)cc1
bonds: broken C1–S2, N3–H4; formed C1–N3, S2–H4
barrier: 108 ± 5 kJ/mol

reactant: C=CC([SiH3:1])[C:2]#[C:3]F
product: C=CC1[SiH2:1]/[C:2]1=[CH:3]/F
bonds: broken Si1–H4; formed Si1–C2, C3–H4
barrier: 201 ± 2 kJ/mol

reactant: F[C:5]#[C:4][CH:2](C=[CH2:1])[SiH3:3]
product: F[C:5]1=[C:4]([SiH3:3])[CH:2]=C[CH2:1]1
bonds: broken C2–Si3; formed C1–C5, Si3–C4
barrier: 217 ± 2 kJ/mol

reactant: F[C:4]#[C:3]C([SiH3])[CH:2]=[CH2:1]
product: F[C:4]1=[C:3]2[C@H]([SiH3])[C@H:2]2[CH2:1]1
bonds: formed C1–C4, C2–C3
barrier: 219 ± 2 kJ/mol

reactant: FC#CC([CH:2]=[CH2:1])[SiH3:3]
product: FC#C[C@H]1[C@H:2]([CH3:1])[SiH2:3]1
bonds: broken Si3–H4; formed C1–H4, C2–Si3
barrier: 225 ± 2 kJ/mol

reactant: F[C:4]#C[CH:3]([SiH3])[CH:2]=[CH2:1]
product: F[CH:4]=C=[CH:3][SiH3].[CH:1]#[CH:2]
bonds: broken C1–H5, C2–C3; formed C4–H5
barrier: 252 ± 2 kJ/mol

reactant: C=C[CH:1]([SiH3])C#[C:2]F
product: C=C[C:1]([SiH3])=C=[CH:2]F
bonds: broken C1–H3; formed C2–H3
barrier: 347 ± 2 kJ/mol

reactant: CN(C)[CH:4]=[CH2:3].CSC([CH2:1]Br)=[O:2]
product: CS/C(=[CH:1]/Br)[O:2][CH:4](N(C)C)[CH3:3]
bonds: broken C1–H5; formed O2–C4, H5–C3
barrier: 106 ± 3 kJ/mol

reactant: CN(C)[CH:4]=[CH2:3].CSC([CH2:1]Br)=[O:2]
product: CS/C(=[CH:1]\Br)[O:2][CH:4](N(C)C)[CH3:3]
bonds: broken C1–H5; formed O2–C4, H5–C3
barrier: 118 ± 3 kJ/mol

reactant: CSC(=O)Cc1c[cH:1][cH:2]s1.c1c[cH:4]o[cH:3]1
product: CSC(=O)CC1=C[C@H:1]2[C@@H:2](S1)[C@@H:4]1C=C[C@H:3]2O1
bonds: formed C1–C3, C2–C4
barrier: 136 ± 4 kJ/mol

reactant: CSC(=O)[CH2:1]c1scc[cH:2]1.c1c[cH:3][cH:4]o1
product: CSC(=O)/[CH:1]=C1/SC=C[C@@H:2]1[C@@H:3]1C=CO[CH2:4]1
bonds: broken C1–H5; formed C2–C3, H5–C4
barrier: 163 ± 5 kJ/mol

reactant: CSC(=O)[CH2:1]c1scc[cH:2]1.c1c[cH:3][cH:4]o1
product: CSC(=O)/[CH:1]=C1\SC=C[C@@H:2]1[C@@H:4]1OC=C[CH2:3]1
bonds: broken C1–H5; formed C2–C4, H5–C3
barrier: 195 ± 5 kJ/mol

reactant: CSC(=O)Cc1scc[cH:1]1.c1c[cH:3]o[cH:2]1
product: CSC(=O)Cc1scc[c:1]1[CH:3]1C=C[CH2:2]O1
bonds: broken C1–H4; formed C1–C3, H4–C2
barrier: 231 ± 4 kJ/mol